Loss of methanethiol: 6 computed examples (gas phase, no zero-point energy; products apart; closed-shell steps only; machine-learned potential, ±0.03 eV)

(reaction energy, barrier; eV)
- CSN(N)/C(=C\S)OC(C)C → CC(C)O/C(C=S)=N\N.CS: -0.07, 1.01
- CS/C(C)=C\C=N → C=C=CC=N.CS: 1.63, 3.73
- CS[C@@H](O)/C=C/[C@@H](S)C(C)=O → CC(=O)C(S)/C=C/C=O.CS: 0.51, 2.10
- CS[C@@]1(Cl)C[C@@H]1CBr → CS.ClC1=CC1CBr: 2.15, 3.69
- CSC(CO)OC(C)=S → CC(=S)OCC=O.CS: 0.64, 3.27
- COC(S)OC → COC=O.CS: -0.57, 3.15